Easiest computed reactions found for C[Si](C)(C)CN=C=N, by partner (gas phase, no zero-point energy; relative to separate molecules; machine-learned potential, ±0.8 kcal/mol)

barrier and reaction energy in kcal/mol
formaldehyde oxide → C[Si](C)(C)C/N=C1/NCOO1   -5.8   -61.8
nitrone → CN1CN(C[Si](C)(C)C)C(=N)O1   16.8   -34.5
hydrogen fluoride → C[Si](C)(C)C/N=C(/N)F   20.3   -17.7
diazomethane → C[Si](C)(C)CN1N=NCC1=N   22.2   -29.7
phosphaethene → C[Si](C)(C)/C=N/C(=N)CP   23.4   -23.1
hydrogen cyanide → C[Si](C)(C)CN(C#N)C=N   29.7   -17.7
ethanol → CCOC(=N)NC[Si](C)(C)C   35.9   -26.2
pyrrole → C[Si](C)(C)CNC(=N)C1C=CN=C1   39.3   -5.2
methyl vinyl ether → COCCN(C#N)C[Si](C)(C)C   41.1   -17.7
imidazole → C[Si](C)(C)CN(C#N)C1CNC=N1   41.2   -4.4